Computed reactions and their energies (gas phase, no zero-point energy; products apart; closed-shell steps only; machine-learned potential)

reactant: CO[C@@H:1]1C(=S)[C@H:2]1OC
product: CO/[CH:1]=C([S-])/[CH:2]=[O+]/C
bonds: broken C1-C2
reaction energy: -0.34 ± 0.09 eV

reactant: CO[C@@H:1]1[C:2](=S)[C@H:3]1OC
product: CO/[C:1]([CH:2]=S)=[CH:3]\OC
bonds: broken C1-H4, C2-C3; formed C2-H4
reaction energy: -1.21 ± 0.02 eV

reactant: CO[C@@H]1C(=[S:4])[C@H:3]1[O:2][CH3:1]
product: COC1C([SH:4])=[CH:3]1.[CH2:1]=[O:2]
bonds: broken C1-H5, O2-C3; formed S4-H5
reaction energy: 0.67 ± 0.02 eV

reactant: CO[C@@H:3]1C(=S)[C@H:2]1[O:1]C
product: CO[C:3]1=[CH:2]C1=S.C[OH:1]
bonds: broken O1-C2, C3-H4; formed O1-H4
reaction energy: 0.29 ± 0.02 eV

reactant: CO[C@@H]1C(=[S:3])[C@H:2]1[O:1]C
product: COC1C([S:3][O:1]C)=[CH:2]1
bonds: broken O1-C2; formed O1-S3
reaction energy: 0.52 ± 0.02 eV

reactant: C[C@@H]1N[C@@]1(C)C(=O)C[O:1][CH2:2][SH:3]
product: C[C@@H]1N[C@@]1(C)C(=O)C[OH:1].[CH2:2]=[S:3]
bonds: broken O1-C2, S3-H4; formed O1-H4
reaction energy: 0.65 ± 0.03 eV

reactant: Clc1cc[c:2](/C=C\C=[OH+:1])[cH:3]c1
product: ClC1=C[C@H:3]2[O+:1]=CC=C[C@@H:2]2C=C1
bonds: broken O1-H4; formed O1-C3, C2-H4
reaction energy: 1.13 ± 0.03 eV

reactant: C[C@H]1OC2=C[C@:1]1(C)[C@H:2]2C
product: CC1O/C(=[CH:2]\C)C=[C:1]1C
bonds: broken C1-C2
reaction energy: -4.51 ± 0.09 eV

reactant: C[C@H]1O[C:1]2=[CH:2][C@]1(C)[C@H:3]2C
product: C[C@H]1O[C:1][C@H:2]2[C@]1(C)[C@H:3]2C
bonds: broken C1-C3; formed C2-C3
reaction energy: -2.20 ± 0.09 eV

reactant: C[C@H]1C2=[CH:3][C@@]1(C)[C@@H:1](C)[O:2]2
product: C[C@H]1C(=[O:2])[C@@H:3]2[C@@]1(C)[C@H:1]2C
bonds: broken C1-O2; formed C1-C3
reaction energy: -3.85 ± 0.09 eV

reactant: C[C:1]1(C)C2=N[C@@H:4]([C@H](Cl)O2)[NH:3][CH2:2]1
product: C[C:1](C)=C1N=[CH:4]C(Cl)O1.[CH2:2]=[NH:3]
bonds: broken C1-C2, N3-C4
reaction energy: -0.17 ± 0.03 eV

reactant: CC1(C)C[NH:1][C@@H:2]2[C@H](Cl)OC1=[N:3]2
product: CC1(C)C[N:1]=[CH:2]C(Cl)OC1=[NH:3]
bonds: broken N1-H4, C2-N3; formed N3-H4
reaction energy: -0.90 ± 0.03 eV

reactant: Clc1c[cH:3]c(C[PH2:1])c[cH:2]1
product: ClC1=C[CH:3]2C(=C[CH2:2]1)C[PH:1]2
bonds: broken P1-H4; formed P1-C3, C2-H4
reaction energy: 1.26 ± 0.03 eV

reactant: Clc1cc[c:3]([CH2:2][PH2:1])cc1
product: Clc1cc[cH:3]cc1.[PH:1]=[CH2:2]
bonds: broken P1-H4, C2-C3; formed C3-H4
reaction energy: 1.14 ± 0.03 eV

reactant: P[CH2:1]c1cc[c:2](Cl)cc1
product: P[CH:1]=C1C=C[CH:2](Cl)C=C1
bonds: broken C1-H3; formed C2-H3
reaction energy: 1.17 ± 0.03 eV

reactant: Clc1ccc(C[PH2:1])[cH:2][cH:3]1
product: ClC1=CC=C2C[PH:1][CH:2]2[CH2:3]1
bonds: broken P1-H4; formed P1-C2, C3-H4
reaction energy: 1.26 ± 0.03 eV